Easiest reactions found, calculated (gas phase, no zero-point energy; reactants and products apart; closed-shell steps only; from a machine-learned potential)

From C=C(SCC)C(=N)CO

| product | barrier (kcal/mol) | reaction energy (kcal/mol) |
|---|---|---|
| C=C.CC(=S)C(=N)CO | 46.5 ± 0.6 | 24.0 ± 0.7 |
| CCSC1COCC1=N | 73.3 ± 0.6 | -1.9 ± 0.6 |
| [CH-]=C([SH+]CC)C(=N)CO | 78.4 ± 0.6 | 75.4 ± 0.6 |
| C=C(C#N)SCC.CO | 99.7 ± 2.1 | 13.7 ± 0.6 |
| N=C(CO)C1CCCS1 | 100.2 ± 0.6 | -15.1 ± 0.6 |
| C=C(C=N)SCC.C=O | 102.2 ± 0.6 | 25.0 ± 0.6 |


From C=C1CSN1C.OC#CCCl

| product | barrier (kcal/mol) | reaction energy (kcal/mol) |
|---|---|---|
| CN1SCC1(C)C(=C=O)CCl | 0.0 ± 0.8 | -57.4 ± 0.8 |


From C#COC(C)OC=C

| product | barrier (kcal/mol) | reaction energy (kcal/mol) |
|---|---|---|
| C=C=O.C=COC=C | 30.5 ± 0.3 | -10.9 ± 0.3 |
| C[C@H]1O[C@@H]1CC=C=O | 57.3 ± 0.3 | -32.1 ± 0.3 |


From CC1SCCSC1=C=O

| product | barrier (kcal/mol) | reaction energy (kcal/mol) |
|---|---|---|
| C/C=C(/C=O)SCC=S | 54.4 ± 0.6 | 15.9 ± 0.6 |
| C/C=C(\C=O)SCC=S | 54.4 ± 0.7 | 17.2 ± 0.6 |
| C=CS[C@H](C)[C@H]1SC1=O | 60.8 ± 0.6 | 17.0 ± 0.6 |


From CC1(S)CCSC1

| product | barrier (kcal/mol) | reaction energy (kcal/mol) |
|---|---|---|
| CC1=CSCC1.S | 67.8 ± 0.5 | 19.1 ± 0.5 |
| CC1=CCSC1.S | 68.1 ± 0.5 | 19.4 ± 0.5 |
| C=CC(C)(S)CS | 75.7 ± 2.1 | 20.2 ± 0.5 |
| CSCCC(C)=S | 77.5 ± 0.5 | 16.3 ± 0.5 |
| CCSCC(C)=S | 78.8 ± 0.5 | 14.3 ± 0.5 |
| C.S=C1CCSC1 | 89.5 ± 2.1 | 19.1 ± 0.5 |
| CC1(CS)CSC1 | 93.0 ± 0.6 | 16.7 ± 0.5 |


From CC(F)(OC=O)C(O)O

| product | barrier (kcal/mol) | reaction energy (kcal/mol) |
|---|---|---|
| C[C@]1(F)O[C@@H](O)O[C@H]1O | 46.1 ± 0.7 | -1.0 ± 0.6 |
| CC(F)(C=O)OC=O.O | 49.2 ± 0.6 | 13.0 ± 0.6 |
| C=C(F)C(O)O.O=CO | 56.5 ± 0.6 | 23.0 ± 0.6 |
| C=C(OC=O)C(O)O.F | 59.1 ± 0.7 | 20.5 ± 0.6 |
| CC(O)(F)C(O)O.[C-]#[O+] | 59.3 ± 0.6 | 3.4 ± 0.6 |
| C[C@](O)(F)[C@@H](O)OC=O | 60.9 ± 0.6 | -4.5 ± 0.6 |
| CC(F)OC=O.O=CO | 92.5 ± 0.7 | 1.2 ± 0.6 |


From C=N/C(F)=C(\C)N1C=C1

| product | barrier (kcal/mol) | reaction energy (kcal/mol) |
|---|---|---|
| C=N/C(F)=C(\C)C1C=N1 | 39.3 ± 2.1 | -39.5 ± 0.6 |


From BC1=C=CNC(Cl)O1

| product | barrier (kcal/mol) | reaction energy (kcal/mol) |
|---|---|---|
| BC#CC=N.O=CCl | 15.7 ± 0.6 | -11.3 ± 0.6 |
| BC1=C=CN=CO1.Cl | 20.5 ± 0.6 | 9.0 ± 0.6 |